Easiest reactions found, calculated (electronic energies, gas phase; closed-shell steps only; from a machine-learned potential, ±0.8 kcal/mol)

{"reactant": "CN([SiH3])/C=C(/O)C(C)(O)CO", "reactions_kcal_mol": [{"product": "CN([SiH3])CC(=O)C(C)(O)CO", "reaction_energy": -11.8, "barrier": 63.1, "type": "[1,3] hydrogen shift"}]}